Lowest calculated barriers found (electronic energies, gas phase; relative to separate molecules; products apart, ions in contact; closed-shell steps only)

**CCC(=C=C=C=O)C(C)(O)S**
→ CCC(=C=C=C=O)C(C)=O.S: barrier 151 ± 3 kJ/mol; energy change 7 ± 3 kJ/mol
→ CC(=O)S.CCC#CC=C=O: barrier 157 ± 3 kJ/mol; energy change -4 ± 3 kJ/mol
→ CCC(=C=C=C=O)C(C)=S.O: barrier 166 ± 3 kJ/mol; energy change 12 ± 3 kJ/mol
→ CC(O)=S.CCC=C=C=C=O: barrier 195 ± 3 kJ/mol; energy change 33 ± 3 kJ/mol
→ C=C.CC(O)(S)C#CC=C=O: barrier 238 ± 3 kJ/mol; energy change 98 ± 3 kJ/mol
→ CCC1=C(C=C=O)OC1(C)S: barrier 248 ± 3 kJ/mol; energy change -46 ± 3 kJ/mol
→ C.CCC(=C=C=C=O)C(O)=S: barrier 316 ± 3 kJ/mol; energy change -2 ± 3 kJ/mol

**C/N=C/CC(N)S**
→ C/N=C/CC([NH3+])[S-]: barrier 127 ± 2 kJ/mol; energy change 67 ± 2 kJ/mol
→ C/N=C/CC=N.S: barrier 185 ± 2 kJ/mol; energy change 78 ± 2 kJ/mol
→ C=CNC.N=CS: barrier 194 ± 2 kJ/mol; energy change 95 ± 2 kJ/mol
→ C/N=C/C=C/N.S: barrier 204 ± 2 kJ/mol; energy change 58 ± 2 kJ/mol
→ CN/C=C/C(N)S: barrier 286 ± 2 kJ/mol; energy change 21 ± 2 kJ/mol

**CC[C@H](CO)O[C@@H](C)OC**
→ C=COC.CCC(O)CO: barrier 288 ± 2 kJ/mol; energy change 91 ± 2 kJ/mol
→ CC/C=C\O.COC(C)O: barrier 316 ± 2 kJ/mol; energy change 59 ± 2 kJ/mol
→ C/C=C\CO.COC(C)O: barrier 317 ± 2 kJ/mol; energy change 78 ± 2 kJ/mol
→ CCCCO.COC(C)=O: barrier 386 ± 2 kJ/mol; energy change -41 ± 2 kJ/mol
→ C=O.CCOC(CC)CO: barrier 400 ± 9 kJ/mol; energy change 80 ± 2 kJ/mol
→ C=O.CCCOC(C)OC: barrier 447 ± 2 kJ/mol; energy change 99 ± 2 kJ/mol

**CC1=CCNC1(O)S**
→ CC1=CCNC1=O.S: barrier 77 ± 2 kJ/mol; energy change -38 ± 2 kJ/mol
→ CC1=CC[NH2+]C1(O)[S-]: barrier 108 ± 2 kJ/mol; energy change 45 ± 2 kJ/mol
→ CC1=CCNC1=S.O: barrier 140 ± 2 kJ/mol; energy change -35 ± 2 kJ/mol
→ C[C@]12CCN[C@@]1(O)S2: barrier 239 ± 2 kJ/mol; energy change -9 ± 2 kJ/mol

**N=C=C1NN1**
→ N=C([NH-])C#[NH+]: barrier 80 ± 2 kJ/mol; energy change -103 ± 2 kJ/mol
→ N#CC1NN1: barrier 292 ± 2 kJ/mol; energy change -169 ± 2 kJ/mol
→ N#CC1=NN1.[H][H]: barrier 324 ± 3 kJ/mol; energy change 42 ± 2 kJ/mol

**C/N=N/C(C)(CN)SC**
→ C=S.CN/N=C(\C)CN: barrier 158 ± 3 kJ/mol; energy change 104 ± 3 kJ/mol
→ C=N.CN/N=C(/C)SC: barrier 179 ± 3 kJ/mol; energy change 78 ± 3 kJ/mol
→ C=N.CN/N=C(\C)SC: barrier 185 ± 3 kJ/mol; energy change 79 ± 3 kJ/mol
→ C/N=[N+](\C)C(C)([S-])CN: barrier 273 ± 3 kJ/mol; energy change 113 ± 3 kJ/mol
→ C=NNC(C)(CN)SC: barrier 285 ± 3 kJ/mol; energy change -2 ± 3 kJ/mol
→ CS/C(CN)=N/N(C)C: barrier 364 ± 3 kJ/mol; energy change 14 ± 3 kJ/mol
→ C/N=N/C(C)SC.C=N: barrier 432 ± 3 kJ/mol; energy change 94 ± 3 kJ/mol

**CNN(F)C(=O)C(F)=C=O**
→ CNN(F)C1=C(F)C(=O)O1: barrier 89 ± 3 kJ/mol; energy change 88 ± 3 kJ/mol

**C=NN=C.OCOC(O)=S**
→ C=NNCOC(=S)OCO: barrier 126 ± 3 kJ/mol; energy change -23 ± 3 kJ/mol
→ C=NN(C)SC(=O)OCO: barrier 208 ± 3 kJ/mol; energy change -57 ± 3 kJ/mol

**C[C@H]1CP[C@H](C)N1C=O**
→ C=CCPC(C)/N=C/O: barrier 244 ± 3 kJ/mol; energy change 124 ± 3 kJ/mol
→ C/C=P/CC(C)/N=C\O: barrier 258 ± 3 kJ/mol; energy change 118 ± 3 kJ/mol
→ C=CPCC(C)NC=O: barrier 345 ± 3 kJ/mol; energy change 66 ± 3 kJ/mol
→ C=CCPC(C)NC=O: barrier 354 ± 3 kJ/mol; energy change 68 ± 3 kJ/mol
→ C[C@H]1CP2OCN1[C@H]2C: barrier 415 ± 3 kJ/mol; energy change -8 ± 3 kJ/mol

**C=C(C)NCl.C=C(O)C(=C)Cl**
→ CC1(NCl)CCC(Cl)=C(O)C1: barrier 91 ± 3 kJ/mol; energy change -201 ± 3 kJ/mol
→ CC1(NCl)CCC(O)=C(Cl)C1: barrier 98 ± 3 kJ/mol; energy change -198 ± 3 kJ/mol
→ C=C(Cl)C(=[OH+])CCC(C)=N.[Cl-]: barrier 118 ± 9 kJ/mol; energy change 22 ± 9 kJ/mol
→ C=C(O)C(C)(Cl)C/C(C)=N\Cl: barrier 136 ± 3 kJ/mol; energy change -148 ± 3 kJ/mol
→ C=C(O)C(Cl)CC/C(C)=N\Cl: barrier 142 ± 3 kJ/mol; energy change -143 ± 3 kJ/mol

**C=C(CN)C[SiH3]**
→ C=C(C)CN[SiH3]: barrier 231 ± 2 kJ/mol; energy change -49 ± 2 kJ/mol
→ NCC1C[SiH2]C1: barrier 279 ± 9 kJ/mol; energy change -18 ± 2 kJ/mol
→ CC1(C[SiH3])CN1: barrier 305 ± 2 kJ/mol; energy change 39 ± 2 kJ/mol
→ C=CC[SiH3].C=N: barrier 344 ± 9 kJ/mol; energy change 102 ± 2 kJ/mol
→ C=C(C)C[SiH2]N: barrier 353 ± 2 kJ/mol; energy change -126 ± 2 kJ/mol

**CO[C@H](F)[C@H](C)/C(Cl)=N/N**
→ CO[C@H](F)[C@H](C)C#[N+][NH-].Cl: barrier 168 ± 3 kJ/mol; energy change 185 ± 3 kJ/mol
→ COC(F)/C(C)=C(/Cl)NN: barrier 293 ± 3 kJ/mol; energy change 65 ± 3 kJ/mol